CCC(=O)SC with 6 partners: lowest computed barriers found (gas phase, no zero-point energy; relative to separate molecules; machine-learned potential, ±0.6 kcal/mol)

| partner | products | barrier (kcal/mol) | reaction energy (kcal/mol) |
|---|---|---|---|
| hydroxyborane | CCC(OBO)SC | 15.4 | -40.7 |
| formic acid | CCC(O)(OC=O)SC | 16.9 | 2.4 |
| hydrogen chloride | CCC(O)(Cl)SC | 23.2 | 2.4 |
| silane | CCC(O[SiH3])SC | 39.0 | -30.2 |
| 1-methoxybutadiene | CC[C@@]1(SC)OCC=C[C@H]1OC | 40.9 | -7.2 |
| nitrone | CSC(=O)CCCN(C)O | 44.8 | -19.2 |